Computed reactions and their energies (electronic energies, gas phase; reactants and products apart; closed-shell steps only; machine-learned potential)

Start: CN/C(=N\OCO)[SiH](C)O

| product | reaction energy (kcal/mol) | kind |
|---|---|---|
| C=O.CN/C(=[NH+]\[O-])[SiH](C)O | +29.6 ± 0.7 | loss of formaldehyde |
| C=O.CN/C(=N\O)[SiH](C)O | +19.0 ± 0.7 | loss of formaldehyde |
| CN/C(NOCO)=[Si](/C)O | +38.9 ± 0.7 | [1,3] hydrogen shift |
| C=O.CN[C@@H](N=O)[Si@H](C)O | +38.0 ± 0.7 | loss of formaldehyde |
| C=O.CN[C@@H](N=O)[Si@@H](C)O | +38.6 ± 0.7 | loss of formaldehyde |

Start: C1=C2CC2ON1.N=C1CC=CO1

| product | reaction energy (kcal/mol) | kind |
|---|---|---|
| N[C@@]1([C@H]2NOC3=C2C3)CC=CO1 | -6.6 ± 0.8 | addition |

Start: CC1(O)CC(=O)C1

| product | reaction energy (kcal/mol) | kind |
|---|---|---|
| C=C(O)CC(C)=O | -7.2 ± 0.3 |  |
| C=C(C)O.C=C=O | +20.8 ± 0.3 | retro-[2+2] cycloaddition |
| C=C(C)CC(=O)O | -20.9 ± 0.3 |  |
| CC1(O)C=C(O)C1 | +12.7 ± 0.3 |  |
| C.O=C1CC(=O)C1 | +12.2 ± 0.3 | loss of methane |

Start: C=NC(=C)C#C/C=N/OC

| product | reaction energy (kcal/mol) | kind |
|---|---|---|
| C=C1C2=C=CN(OC)CN12 | +63.6 ± 0.7 |  |
| C=NC1=C=C=CN(OC)C1 | +51.2 ± 0.7 | ring closure (ring of 6) |
| C=C1C(=C=C=NOC)N1C | +45.4 ± 0.7 |  |

Start: CC1(C(=S)C=N)C=CN1

| product | reaction energy (kcal/mol) | kind |
|---|---|---|
| C/C(=C\C=N)C(=S)C=N | -18.3 ± 0.7 | ring opening |
| C/C(=C/C=N)C(=S)C=N | -16.8 ± 0.6 | ring opening |
| C[C@@]12N=C[C@@H]1[C@@]2(S)C=N | +16.4 ± 0.7 |  |
| C[C@@]12N=C[C@@H]1[C@H](N)C2=S | +1.0 ± 0.6 |  |
| CC1(C(S)=C=N)CC=N1 | +1.9 ± 0.7 |  |
| CC1=CC(NC=C=S)N1 | +13.3 ± 0.6 | [3,3] sigmatropic shift |
| C=C(CC=N)C(=S)C=N | -14.8 ± 0.6 |  |

Start: C[C@@]12CN=C[C@@H]1OC2

| product | reaction energy (kcal/mol) | kind |
|---|---|---|
| C=O.CC1=CC=NC1 | +3.8 ± 0.6 | retro-[2+2] cycloaddition |
| C=C(C)C/N=C\C=O | +4.8 ± 0.6 |  |
| C[C@@]12CN[C][C@@H]1OC2 | +34.3 ± 0.6 | [1,2] hydrogen shift |